Loss of carbon dioxide, calculated reaction energy and barrier (gas phase, electronic energies; products apart; ±0.6 kcal/mol)

reaction energy, barrier in kcal/mol
NOC#COC(=O)O | NOC#CO.O=C=O | -6.2 | 39.0
CC(=N)C(N)OC=O | C/C(N)=C/N.O=C=O | -13.2 | 54.4
CC(=N)C(N)OC=O | C/C(N)=C\N.O=C=O | -9.5 | 50.1
C/C(=C\N)CNC(=O)O | C/C(=C\N)CN.O=C=O | 6.3 | 44.6
C=C=C(CO)OC=O | CC#CCO.O=C=O | -23.4 | 51.8